Calculated relative energies of isomers, kcal/mol (gas phase, electronic energies; best shapes found; ±0.5 kcal/mol)

C=C=C(CO)C(C)=O  0
CC(=O)C#CCCO  5
CC(=C=C=O)CCO  8
CC(O)=C=C=CCO  22